Computed reactions, easiest found (gas phase, electronic energies; reactants and products apart; closed-shell steps only; from a machine-learned potential)

C=CCN(CC)N[SiH3]
  CCN1CC(C[SiH3])N1   Ea = 229 ± 2 kJ/mol; ΔE = 61 ± 2 kJ/mol
  C=CC.CC/N=N\[SiH3]   Ea = 241 ± 3 kJ/mol; ΔE = 113 ± 2 kJ/mol  (loss of propene)
  C=C/C=N/CC.N[SiH3]   Ea = 284 ± 2 kJ/mol; ΔE = -55 ± 2 kJ/mol
  C=CC/N=C/C.N[SiH3]   Ea = 330 ± 2 kJ/mol; ΔE = -48 ± 2 kJ/mol
  CCN1CC(C)N1[SiH3]   Ea = 382 ± 3 kJ/mol; ΔE = 17 ± 2 kJ/mol


BrC1=C[C@@H]2O[C@H]12.ONCSCCl
  ClCSCNO[C@@]1(Br)C[C@@H]2O[C@@H]21   Ea = 194 ± 4 kJ/mol; ΔE = -140 ± 4 kJ/mol  (addition)


C=C(OC=O)C(C)F
  C#CC(C)F.O=CO   Ea = 246 ± 2 kJ/mol; ΔE = 117 ± 2 kJ/mol  (loss of formic acid)
  C=C(O)C(C)F.[C-]#[O+]   Ea = 253 ± 2 kJ/mol; ΔE = 19 ± 2 kJ/mol  (loss of carbon monoxide)
  C=CC(=C)OC=O.F   Ea = 254 ± 2 kJ/mol; ΔE = 50 ± 2 kJ/mol  (loss of hydrogen fluoride)
  C/C=C1\COC(F)O1   Ea = 279 ± 3 kJ/mol; ΔE = -1 ± 2 kJ/mol
  C=C=C(C)F.O=CO   Ea = 286 ± 2 kJ/mol; ΔE = 115 ± 2 kJ/mol  (loss of formic acid)
  C/C(F)=C1/COCO1   Ea = 347 ± 2 kJ/mol; ΔE = 63 ± 2 kJ/mol
  C/C(F)=C1\COCO1   Ea = 361 ± 9 kJ/mol; ΔE = 68 ± 2 kJ/mol